Calculated reaction path (gas phase, no zero-point energy; ±0.6 kcal/mol)

C[BH2-][S+]1CC1C1CCC1 → CBSCCC1CCC1

Start (Å)
C -0.121 -1.217 0.515
S 0.428 0.055 1.687
C 0.294 0.049 -0.128
C -0.702 0.977 -0.756
C -1.395 0.512 -2.062
C -2.679 1.213 -1.567
C -2.102 1.171 -0.134
H -1.175 -1.444 0.581
H 0.549 -2.061 0.455
H 1.278 0.031 -0.581
H -0.232 1.949 -0.909
H -0.963 0.831 -3.007
H -1.515 -0.571 -2.068
H -3.627 0.712 -1.744
H -2.742 2.235 -1.938
H -2.245 2.037 0.505
H -2.437 0.283 0.400
C 2.949 -1.504 1.249
B 2.361 -0.295 2.120
H 2.499 -2.472 1.481
H 2.894 -1.359 0.166
H 4.012 -1.597 1.482
H 2.258 -0.512 3.302
H 2.811 0.800 1.882

Saddle point (Å), 39 kcal/mol above the start
C -0.311 -1.597 0.229
S -0.119 -1.015 1.946
C 0.327 -0.394 -0.294
C -0.435 0.831 -0.606
C -1.074 0.812 -2.037
C -2.262 1.595 -1.437
C -1.836 1.105 -0.034
H -1.365 -1.676 -0.015
H 0.226 -2.517 0.024
H 1.253 -0.516 -0.839
H 0.204 1.706 -0.510
H -0.497 1.266 -2.838
H -1.367 -0.197 -2.324
H -3.256 1.329 -1.783
H -2.117 2.667 -1.545
H -1.895 1.797 0.800
H -2.348 0.185 0.239
C 2.821 -1.377 1.722
B 1.710 -0.230 1.734
H 2.796 -1.938 2.660
H 2.684 -2.110 0.920
H 3.827 -0.968 1.610
H 1.723 0.601 2.606
H 1.708 0.464 0.710

Product (Å), -34 kcal/mol from the start
C 0.033 -1.308 0.206
S -0.334 -0.955 1.954
C 0.675 -0.142 -0.541
C -0.284 0.919 -1.055
C -1.307 0.566 -2.157
C -2.243 1.630 -1.544
C -1.468 1.462 -0.219
H -0.918 -1.592 -0.244
H 0.675 -2.185 0.179
H 1.212 -0.548 -1.405
H 0.302 1.773 -1.404
H -0.999 0.672 -3.195
H -1.715 -0.434 -2.006
H -3.313 1.432 -1.541
H -2.061 2.609 -1.984
H -1.299 2.335 0.407
H -1.917 0.676 0.386
C 2.617 -1.346 2.158
B 1.220 -1.043 2.793
H 3.165 -2.062 2.774
H 2.602 -1.708 1.132
H 3.209 -0.426 2.176
H 1.118 -0.820 3.960
H 1.428 0.313 0.104

Bond lengths, start to saddle to product (Å; atoms in order): S2-C3 1.82, 2.37, 2.81; B19-H24 1.21, 1.24, 3.02; C3-H24 3.31, 1.91, 1.09